Calculated reactions (electronic energies, gas phase; relative to separate molecules; products apart, ions in contact; closed-shell steps only; machine-learned potential)

CC[C@@:1]([C@H](C)F)([OH:2])[O:3]C → CC[C:1](C(C)F)=[O:2].C[OH:3] (loss of methanol): broken C1–O3, O2–H4; formed O3–H4; activation energy 45 ± 1 kcal/mol, energy change +11 ± 1 kcal/mol

CC[C@](O)(OC)[C@@H:1]([CH3:2])[F:3] → CCC(O)(OC)[CH:1]=[CH2:2].[FH:3] (loss of hydrogen fluoride): broken C1–F3, C2–H4; formed F3–H4; activation energy 57 ± 1 kcal/mol, energy change +17 ± 1 kcal/mol

C[C@@H](F)[C@:2](O)([CH2:1]C)[O:3]C → CC(F)/[C:2](O)=[CH:1]/C.C[OH:3] (loss of methanol): broken C1–H4, C2–O3; formed O3–H4; activation energy 69 ± 1 kcal/mol, energy change +21 ± 1 kcal/mol

CO[C@:2]([C@@H](C)F)([CH2:1]C)[OH:3] → CO/[C:2](C(C)F)=[CH:1]\C.[OH2:3] (loss of water): broken C1–H4, C2–O3; formed O3–H4; activation energy 70 ± 1 kcal/mol, energy change +20 ± 1 kcal/mol

CO[C@:2]([C@@H](C)F)([CH2:1]C)[OH:3] → CO[C:2](C(C)F)=[O:3].C[CH3:1] (loss of ethane): broken C1–C2, O3–H4; formed C1–H4; activation energy 82 ± 1 kcal/mol, energy change +1 ± 1 kcal/mol

C/[CH:3]=N\C=[N:4]\O.ClC(Cl)[C:2]#[N:1] → C[CH:3]1N=C[N:4](O)[C:2](C(Cl)Cl)=[N:1]1 ([4+2] cycloaddition): formed N1–C3, C2–N4; activation energy 17 ± 1 kcal/mol, energy change -29 ± 1 kcal/mol

C/[CH:3]=[N:4]\C=N\O.Cl[CH:2](Cl)C#[N:1] → C[CH:3]([N:1]=C=[C:2](Cl)Cl)[NH:4]/C=N/O (addition): broken C2–H5; formed N1–C3, H5–N4; activation energy 27 ± 1 kcal/mol, energy change 0 ± 1 kcal/mol

C/[CH:2]=N\C=[N:3]\O.N#C[CH:1](Cl)Cl → C[CH:2](/N=C\[NH:3]O)[C:1](Cl)(Cl)C#N (addition): broken C1–H4; formed C1–C2, H4–N3; activation energy 33 ± 1 kcal/mol, energy change -16 ± 1 kcal/mol

CC(NS)[CH:4]=[CH2:3].F[CH2:2]N=[CH2:1] → C[C@H](NS)[C@@H:4]([CH2:1]/N=[CH:2]\F)[CH3:3] (addition): broken C2–H5; formed C1–C4, H5–C3; activation energy 32 ± 1 kcal/mol, energy change -30 ± 1 kcal/mol

CC(NS)[CH:4]=[CH2:3].F[CH2:2]N=[CH2:1] → CC(NS)[CH2:4][CH2:3][CH2:1]/N=[CH:2]/F (addition): broken C2–H5; formed C1–C3, H5–C4; activation energy 34 ± 1 kcal/mol, energy change -28 ± 1 kcal/mol

CC(NS)[CH:3]=[CH2:2].FCN=[CH2:1] → CC(NS)[CH2:3][CH2:2]/[CH:1]=N/CF (addition): broken C1–H4; formed C1–C2, H4–C3; activation energy 55 ± 2 kcal/mol, energy change -28 ± 1 kcal/mol

FC[N:2]=[CH2:1].SNC([CH:4]=[CH2:3])[CH3:5] → FC[N:2]1[CH2:1][CH2:5]C(NS)[CH2:4][CH2:3]1 (two become one): broken C5–H6; formed C1–C5, N2–C3, C4–H6; activation energy 88 ± 1 kcal/mol, energy change -38 ± 1 kcal/mol

NC[N:1]1C=C(C(O)=S)[CH2:2]1 → NC/[N:1]=C/C(C(O)=S)=[CH2:2] (ring opening): broken N1–C2; activation energy 27 ± 1 kcal/mol, energy change -12 ± 1 kcal/mol

NC[N:1]1C=C(C(O)=[S:2])[CH2:3]1 → NC/[N:1]=C/C1=C(O)[S:2][CH2:3]1 ([1,5] shift of a group): broken N1–C3; formed S2–C3; activation energy 31 ± 1 kcal/mol, energy change -6 ± 1 kcal/mol

OC(=S)[C:4]1=C[N:3]([CH2:2][NH2:1])C1 → OC(=S)[CH:4]1C=[N:3]C1.[NH:1]=[CH2:2] (fragmentation): broken N1–H5, C2–N3; formed C4–H5; activation energy 49 ± 1 kcal/mol, energy change +22 ± 1 kcal/mol

OC(=S)C1=C[N:3]([CH2:2][NH2:1])C1 → OC(=S)C1=C[NH:3]C1.[NH:1]=[CH2:2] (fragmentation): broken N1–H4, C2–N3; formed N3–H4; activation energy 64 ± 1 kcal/mol, energy change +22 ± 1 kcal/mol

OC(=S)[C:3]1=[CH:2]N(C[NH2:1])C1 → OC(=S)[C@@H:3]1CN2C[NH:1][C@H:2]21 (rearrangement): broken N1–H4; formed N1–C2, C3–H4; activation energy 66 ± 1 kcal/mol, energy change +15 ± 1 kcal/mol

CS[CH:1]([NH2:2])[F:3] → CS[CH:1]=[NH:2].[FH:3] (loss of hydrogen fluoride): broken C1–F3, N2–H4; formed F3–H4; activation energy 38 ± 1 kcal/mol, energy change +10 ± 1 kcal/mol

C[S:1][CH:2](F)[NH2:3] → C[SH:1].F[CH:2]=[NH:3] (loss of methanethiol): broken S1–C2, N3–H4; formed S1–H4; activation energy 54 ± 1 kcal/mol, energy change +18 ± 1 kcal/mol

FC([S:2][CH3:1])[NH2:3] → FC([S-:2])[NH2+:3][CH3:1] ([1,3] shift of a group): broken C1–S2; formed C1–N3; activation energy 79 ± 1 kcal/mol, energy change +25 ± 1 kcal/mol

N[CH:3]([S:2][CH3:1])[F:4] → N[CH:3]=[S:2].[CH3:1][F:4] (loss of fluoromethane): broken C1–S2, C3–F4; formed C1–F4; activation energy 80 ± 1 kcal/mol, energy change +14 ± 1 kcal/mol

O=[N+]([O-])C1C=CC=C/C1=[NH+:1]/[C:2](=O)[CH3:3] → O=[N+]([O-])C1C=CC=C/C1=[N:1]/[C:2]#[O+].[CH4:3] (loss of methane): broken N1–H4, C2–C3; formed C3–H4; activation energy 81 ± 1 kcal/mol, energy change +30 ± 1 kcal/mol

C1C[N:4]=C1[OH:3].N=c1s[nH][cH:2][cH:1]1 → N=C1SN[CH2:2][CH:1]1[N:4]1CCC1=[O:3] (addition): broken O3–H5; formed C1–N4, C2–H5; activation energy 40 ± 1 kcal/mol, energy change -29 ± 1 kcal/mol

N=c1s[nH][cH:2][cH:1]1.O[C:3]1=N[CH2:4]C1 → N=C1SN[C@@H:2]([C@:3]2(O)C[CH:4]=N2)[CH2:1]1 (addition): broken C4–H5; formed C1–H5, C2–C3; activation energy 44 ± 1 kcal/mol, energy change -12 ± 1 kcal/mol

N=c1s[nH][cH:2][cH:1]1.OC1=[N:3]C[CH2:4]1 → N=C1SN[CH:2]([N:3]2C[CH:4]=C2O)[CH2:1]1 (addition): broken C4–H5; formed C1–H5, C2–N3; activation energy 46 ± 1 kcal/mol, energy change +2 ± 1 kcal/mol

N=c1s[nH][cH:2][cH:1]1.O[C:3]1=N[CH2:4]C1 → N=C1SN[C@H:2]([C@:3]2(O)C[CH:4]=N2)[CH2:1]1 (addition): broken C4–H5; formed C1–H5, C2–C3; activation energy 46 ± 1 kcal/mol, energy change -10 ± 1 kcal/mol

N=c1s[nH][cH:2][cH:1]1.O[C:3]1=N[CH2:4]C1 → N=C1SN[CH2:2][C@H:1]1[C@:3]1(O)C[CH:4]=N1 (addition): broken C4–H5; formed C1–C3, C2–H5; activation energy 48 ± 1 kcal/mol, energy change -12 ± 1 kcal/mol

CC[C:4]#C[O:3][CH:2](C)C=[CH2:1] → CC[C:4](=C=[O:3])[CH2:1]/C=[CH:2]/C ([3,3] sigmatropic shift): broken C2–O3; formed C1–C4; activation energy 17 ± 1 kcal/mol, energy change -37 ± 1 kcal/mol

C=C[CH:1]([CH3:2])[O:3]C#[C:4]CC → C=C[CH:1]=[CH2:2].CC[CH:4]=C=[O:3] (loss of butadiene): broken C1–O3, C2–H5; formed C4–H5; activation energy 31 ± 1 kcal/mol, energy change -14 ± 1 kcal/mol

C=[CH:1][CH:2](C)[O:3]C#[C:4]CC → C=[C:1]=[CH:2]C.CC[CH:4]=C=[O:3] (fragmentation): broken C1–H5, C2–O3; formed C4–H5; activation energy 43 ± 1 kcal/mol, energy change -1 ± 1 kcal/mol